Loss of ammonia, calculated (gas phase, electronic energies; products apart; closed-shell steps only; machine-learned potential, ±0.6 kcal/mol)

reaction energy in kcal/mol
C#C[C@](C)(N)[C@@H](C)CN>>C#CC(C)(N)C(=C)C.N  +13
N[C@H]1N[C@H](N)C1=C=O>>N.NC1N=CC1=C=O  +14
CC(N)CCP(C)Br>>C=CCCP(C)Br.N  +18
C/N=C(/OCC(N)=O)C(C)O>>C/N=C(/OC=C=O)C(C)O.N  +49
C=C=CC(N)(N)C(=C)C>>C#C/C=C(\N)C(=C)C.N  +5
NC1(N)C=CCN1C1=CC1>>N.N=C1C=CCN1C1=CC1  +4
C[C@H]1C(=O)[SiH2][C@@H]1N>>CC1=C[SiH2]C1=O.N  +3
CC(N)CCP(C)Br>>C/C=C\CP(C)Br.N  +15
C[C@]1(P)C[C@](C)(N)C(=O)O1>>CC1=CC(C)(P)OC1=O.N  +9
NC[C@H](CO)C[C@H](O)Cl>>C=C(CO)CC(O)Cl.N  +13